Isomers by computed energy, eV (gas phase, electronic energies; best shapes found)

CCCC(=O)CCOC < CC/C=C(\O)CCOC < CC/C=C(/O)CCOC
0.00, 0.37 ± 0.02, 0.53 ± 0.02

CC[C@@](F)(OC)[C@H](O)B(C)C < CCB[C@@H](O)[C@@](F)(CC)OC < CC[BH-](C=[OH+])C(F)(CC)OC
0.00, 0.66 ± 0.03, 1.29 ± 0.03

CC1=NCCC1N(C)C=S < C=C1C(C)=NCC(S)N1C < C=C1C(C)=NCSCN1C < C=NC(C)C(=C)N(C)C=S < C=N[C@@H](C)C1=[N+](C)[C@H]([S-])C1
0.00, 0.44 ± 0.03, 0.85 ± 0.03, 1.12 ± 0.03, 2.37 ± 0.03

CC(Cl)N=C=S < CC(Cl)SC#N < CC(C#N)SCl
0.00, 0.25 ± 0.02, 0.27 ± 0.02